Isomers, calculated energies in kcal/mol (gas phase, no zero-point energy; best shapes found)

CN[C@H](Br)C[C@]1(C)CS1  0.0
CN/C=C/C(C)(S)CBr  6.8 ± 0.6
CNC[C@H]1S[C@]1(C)CBr  7.2 ± 0.6
CNC[C@H]1S[C@@]1(C)CBr  7.6 ± 0.6
CNC(S)/C=C(/C)CBr  10.5 ± 0.6
C[NH2+]/C=[C-]/C(C)(S)CBr  69.5 ± 0.6

---

C=C(C#N)CC  0.0
CC1(C#N)CC1  6.0 ± 0.4
C[C@]12C[C@@H]1C2=N  45.9 ± 0.4
N=C1CC12CC2  52.7 ± 0.4

---

CCC(=S)N(C)/C(C)=N\C  0.0
C=NC(CC)S/C(C)=N/C  12.5 ± 0.7
C=N[C@]1(C)S[C@@H](CC)N1C  17.3 ± 0.7

---

C=C=N  0.0
C#CN  14.1 ± 0.2
[C-]1=C[NH2+]1  62.4 ± 0.2

---

CCC1OC=C(C)N=C1Cl  0.0
CCC1=C(Cl)N=C(C)CO1  1.2 ± 0.7
C=C1COC(CC)C(Cl)=N1  4.1 ± 0.7
C=C(C)/N=C(/Cl)C(=O)CC  5.7 ± 0.7
CC1COC2(CC2)C(Cl)=N1  11.6 ± 0.7
CC=C=C(Cl)/N=C(/C)CO  34.4 ± 0.7

---

C=C1[C@H](C)CO[C@@]1(P)S  0.0
C=CC(C)COC(P)=S  3.5 ± 0.7
C=C(C(P)=S)C(C)CO  6.2 ± 0.7